Calculated barriers (gas phase, no zero-point energy; relative to separate molecules; closed-shell steps only; machine-learned potential)

Reactions of CNOCN.ClC1=CCSC1
  CN(OCN)C1(Cl)CCSC1   barrier 59.6 ± 0.8 kcal/mol  (addition)
  CNO[C@H](N)[C@H]1CSC[C@@H]1Cl   barrier 93.9 ± 0.8 kcal/mol  (addition)
Reactions of C[SiH2]C1CON=C(C)O1
  C=C[SiH2]C.CC(=O)N=O   barrier 57.8 ± 0.7 kcal/mol  (retro-[4+2] cycloaddition)
  C[SiH2]C(C=O)OC(C)=N   barrier 60.6 ± 2.1 kcal/mol
  C[C@H]1O[C@H]2CON1[Si@@H]2C   barrier 64.3 ± 0.6 kcal/mol
  C[SiH2]/C=C\ONC(C)=O   barrier 67.7 ± 0.6 kcal/mol
  C=C1NOCC([SiH2]C)O1   barrier 67.8 ± 0.6 kcal/mol  ([1,3] hydrogen shift)
  C[SiH2]/C=C/ONC(C)=O   barrier 70.3 ± 0.6 kcal/mol
  C[C@]12C[SiH2][C@H](CON1)O2   barrier 77.8 ± 0.6 kcal/mol
  C=C(OC(C)N=O)[SiH2]C   barrier 82.6 ± 0.6 kcal/mol
Reactions of COP(=O)(O)OCB(O)O
  COP1(O)(O)OCB(O)O1   barrier 31.8 ± 0.7 kcal/mol
  COP1(O)(OB(O)O)CO1   barrier 41.0 ± 0.7 kcal/mol
  COP1(O)(O)OC1B(O)O   barrier 64.0 ± 0.7 kcal/mol
  OB(O)COP1(O)(O)CO1   barrier 73.4 ± 0.7 kcal/mol